Loss of methanethiol, calculated (gas phase, no zero-point energy; products apart; closed-shell steps only; ±2 kJ/mol)

reaction energy in kJ/mol
C=C(C)C(C)(NCN)SC → C=C(C)/C(C)=N/CN.CS: +51
CCOC(C#CS)SC → CCOC=C=C=S.CS: +32
CSC(C)(O)C(C)C → CC(=O)C(C)C.CS: +44
C/N=C\SSC → C=NC=S.CS: +115
CSC(C)(O)C(C)C → C=C(O)C(C)C.CS: +91
CN=C=C(NC)SC → C=NC#CNC.CS: +142
CCN(/N=C/NO)SC → CC/N=N\C=N/O.CS: +60
C=CC(P)CS → C=CC=P.CS: +78
C=C(Cl)C(C)CSC → C=C(C)C(=C)Cl.CS: +83
C=C=CC(C)SC → C=C=C=CC.CS: +130
CN1[C@@H](S)CC(C)(C)[C@H]1F → CC1(C)CC=NC1F.CS: +67